Computed reactions and their energies (gas phase, electronic energies; reactants and products apart; closed-shell steps only; machine-learned potential)

**C#CC(C)(O)CC**
→ C=C.C=C=C(C)O: ΔE = 1.08 ± 0.01 eV  (loss of ethylene)
→ C#C/C(C)=C/C.O: ΔE = 0.45 ± 0.01 eV  (loss of water)
→ C=C1OC1(C)CC: ΔE = 0.01 ± 0.01 eV
→ C#C.CCC(C)=O: ΔE = 0.50 ± 0.01 eV  (loss of acetylene)
→ C#CC(C)=O.CC: ΔE = 0.53 ± 0.01 eV  (loss of ethane)
→ C.C#CC(=O)CC: ΔE = 0.41 ± 0.01 eV  (loss of methane)
**CBC1=C[C@H](C)[C@@H]1C**
→ CBC(=C/C)/C=C/C: ΔE = -0.39 ± 0.02 eV  (ring opening)
→ CBC(/C=C\C)=C\C: ΔE = -0.27 ± 0.02 eV  (ring opening)
**CC1=C=C(O)OCC1=O**
→ CC1=CC(=O)OCC1=O: ΔE = -2.49 ± 0.02 eV  ([1,3] hydrogen shift)
→ CC1=C(C(=O)O)CC1=O: ΔE = -2.11 ± 0.02 eV  ([1,3] shift of a group)
→ CC1=C2C(=O)OCC12O: ΔE = 0.19 ± 0.02 eV
→ CC(=C=C=O)C(=O)CO: ΔE = -0.61 ± 0.02 eV
→ C=O.CC(=C=O)C#CO: ΔE = 1.37 ± 0.02 eV  (retro-[4+2] cycloaddition)
**C/C(N)=C/NO.CC(F)(F)CCl**
→ CC(F)(F)[C@H](Cl)[C@](C)(N)CNO: ΔE = -0.64 ± 0.04 eV  (addition)
**C[C@H](S)[C@@]1(Br)CCONC1=O**
→ C[C@H](S)[C@@]1(Br)CCON=C1O: ΔE = 0.32 ± 0.03 eV  ([1,3] hydrogen shift)
→ C[C@H](S)[C@@](Br)(CC=O)C(=N)O: ΔE = -0.95 ± 0.04 eV
→ C=CS.OC1=C(Br)CCON1: ΔE = 1.92 ± 0.03 eV
→ C=CC1(Br)CCONC1=O.S: ΔE = 1.08 ± 0.03 eV  (loss of hydrogen sulfide)
**BrC1COCSC1**
→ BrCC1COCS1: ΔE = -0.08 ± 0.02 eV
→ Br.C1=CSCOC1: ΔE = 0.80 ± 0.02 eV  (loss of hydrogen bromide)
→ C=C(Br)CSCO: ΔE = 0.47 ± 0.02 eV
**N#Cc1ccc([C@@H]2CC[C@H](O)CC2)cc1**
→ CCC(CCC=O)c1ccc(C#N)cc1: ΔE = 0.48 ± 0.05 eV
**COC[C@@H]1CC[C@H](C(N)=O)CC1**
→ COCC1CC=CCC1.N[C]O: ΔE = 2.78 ± 0.04 eV
→ C.NC(=O)[C@@H]1CC[C@H](C=O)CC1: ΔE = -0.06 ± 0.04 eV  (loss of methane)
**C/C=C1/C=C=CN=C1F**
→ C=CC1=C=NC=C=C1.F: ΔE = 1.08 ± 0.09 eV  (loss of hydrogen fluoride)
**CCN/C(C)=N/OCC**
→ C=C.CCONC(C)=N: ΔE = 1.32 ± 0.03 eV  (loss of ethylene)
→ CCON(CC)C(C)=N: ΔE = 0.20 ± 0.03 eV  ([1,3] shift of a group)
→ C.CCN=C=NOCC: ΔE = 1.45 ± 0.03 eV  (loss of methane)
**BC1CC1(O)O**
→ OC(=[OH+])C1[BH2-]C1: ΔE = -0.59 ± 0.02 eV  ([1,3] shift of a group)
→ OC1=[O+][BH2-]CC1: ΔE = -1.86 ± 0.02 eV
→ BO.OC1=CC1: ΔE = 0.65 ± 0.02 eV
→ B=CC(C)(O)O: ΔE = 0.33 ± 0.02 eV
→ BC1CC1=O.O: ΔE = 0.77 ± 0.02 eV  (loss of water)
**OC1NC1(O)O**
→ NC(O)C(=O)O: ΔE = -1.57 ± 0.02 eV
→ N=C(O)C=O.O: ΔE = -0.65 ± 0.02 eV  (loss of water)
→ NC(O)(O)C=O: ΔE = -0.98 ± 0.02 eV
→ O.O=C1NC1O: ΔE = 0.65 ± 0.02 eV  (loss of water)
→ O.[CH]NC(=O)O: ΔE = 0.74 ± 0.02 eV  (loss of water)
→ O.OC1(O)C=N1: ΔE = 1.01 ± 0.02 eV  (loss of water)